Isomers by computed energy, kcal/mol (electronic energies, gas phase; best shapes found; machine-learned potential, ±0.4 kcal/mol)

| isomer | energy |
|---|---|
| CNC=C=PC | 0.0 |
| CNC#CPC | 3.2 |
| CN[C]/C=P\C | 17.4 |
| C/N=C\C#[PH]C | 36.5 |